Calculated relative energies of isomers, kcal/mol (gas phase, no zero-point energy; best shapes found; ±0.6 kcal/mol)

C=C1CC(O)(Cl)C(=O)S1 < C=C(C)SC(=O)C(=O)Cl < CC(=S)COC(Cl)=C=O
0.0, 12.2, 56.0

---

CCC1P(F)C1(C)C < CC/C(PC)=C(/C)F < CC/C(=P\C)C(C)F < CC[C@@H]1P(C)[C@]1(C)F < C=P[C@@H](CC)[C@@H](C)F
0.0, 20.8, 23.2, 23.9, 26.5